Calculated reactions, lowest barriers found (gas phase, no zero-point energy; relative to separate molecules; products apart, ions in contact; closed-shell steps only)

Reactions of CC[C@]1(N)N[C@@H](Cl)P1
  CCC1(N)N=CP1.Cl   Ea = 86 ± 2 kJ/mol; ΔE +65 ± 2 kJ/mol
  CCC1(N)NC=P1.Cl   Ea = 88 ± 2 kJ/mol; ΔE +61 ± 2 kJ/mol
  CCC1(N)NC=[PH]1Cl   Ea = 121 ± 2 kJ/mol; ΔE +48 ± 3 kJ/mol
  CC/C(N)=[NH+]/C=P.[Cl-]   Ea = 131 ± 2 kJ/mol; ΔE -25 ± 2 kJ/mol


Reactions of CO[C@]1(C=O)ONC[C@@H]1C
  CO/C(=C/O)C(C)CN=O   Ea = 190 ± 3 kJ/mol; ΔE +104 ± 3 kJ/mol
  C=O.CC1CNO/C1=C/O   Ea = 259 ± 3 kJ/mol; ΔE +108 ± 3 kJ/mol


Reactions of O=CC1=C=CC=C(O)O1
  O=CC#C/C=C\C(=O)O   Ea = 14 ± 2 kJ/mol; ΔE -136 ± 2 kJ/mol
  O=C=CC=C=C(O)C=O   Ea = 216 ± 2 kJ/mol; ΔE -75 ± 2 kJ/mol
  O=CC1=C=CCC(=O)O1   Ea = 238 ± 2 kJ/mol; ΔE -41 ± 2 kJ/mol


Reactions of C[C@H](Cl)[C@H](Br)C=O
  C/C=C(\Br)C=O.Cl   Ea = 240 ± 2 kJ/mol; ΔE +62 ± 2 kJ/mol
  C=CC(Br)C=O.Cl   Ea = 242 ± 2 kJ/mol; ΔE +86 ± 2 kJ/mol
  Br.C/C(Cl)=C/C=O   Ea = 259 ± 2 kJ/mol; ΔE +65 ± 2 kJ/mol
  CC(Cl)/C(Br)=C\O   Ea = 293 ± 2 kJ/mol; ΔE +41 ± 2 kJ/mol


Reactions of C#C[C@H](Br)C#C[C@@H](O)CC
  C#CC(Br)C=C=CO.C=C   Ea = 253 ± 3 kJ/mol; ΔE +109 ± 3 kJ/mol
  C#CC(Br)C#C.CCC=O   Ea = 330 ± 3 kJ/mol; ΔE +67 ± 3 kJ/mol
  C#CC(Br)C#CC=O.CC   Ea = 393 ± 3 kJ/mol; ΔE +72 ± 3 kJ/mol


Reactions of CNCC#C/C(N)=C/N
  C#C/C(N)=C/N.C=NC   Ea = 317 ± 3 kJ/mol; ΔE +90 ± 3 kJ/mol
  CN1C/C1=C\C(N)=C\N   Ea = 371 ± 3 kJ/mol; ΔE +18 ± 3 kJ/mol
  CN1CC#C[C@H](N)[C@H]1N   Ea = 383 ± 3 kJ/mol; ΔE +132 ± 3 kJ/mol
  C#CCNC.N=C=CN   Ea = 440 ± 3 kJ/mol; ΔE +178 ± 3 kJ/mol


Reactions of CS[C@]1([C@@H]2CO2)CO1
  CS[C@H](C=O)[C@@H]1CO1   Ea = 209 ± 9 kJ/mol; ΔE -85 ± 2 kJ/mol
  CSC1(CC=O)CO1   Ea = 250 ± 9 kJ/mol; ΔE -89 ± 2 kJ/mol
  CSC1(C(C)=O)CO1   Ea = 265 ± 9 kJ/mol; ΔE -107 ± 2 kJ/mol


Reactions of C=NCC(C=N)CO
  C=NC/C=C\N.C=O   Ea = 150 ± 2 kJ/mol; ΔE +97 ± 2 kJ/mol
  C=NCN/C=C/CO   Ea = 180 ± 2 kJ/mol; ΔE +38 ± 2 kJ/mol
  C=NC[C@H]1CO[C@@H]1N   Ea = 231 ± 2 kJ/mol; ΔE +39 ± 2 kJ/mol
  OCC1C=NCNC1   Ea = 251 ± 2 kJ/mol; ΔE -42 ± 2 kJ/mol
  C=NCC(=C)C=N.O   Ea = 280 ± 2 kJ/mol; ΔE +49 ± 2 kJ/mol
  C=NC.N=C=CCO   Ea = 298 ± 3 kJ/mol; ΔE +140 ± 2 kJ/mol
  C=NC/C(=C\N)CO   Ea = 300 ± 2 kJ/mol; ΔE +7 ± 2 kJ/mol
  C=NCCC=N.C=O   Ea = 403 ± 2 kJ/mol; ΔE +97 ± 2 kJ/mol


Reactions of C=C(CO)C(=S)SC(=O)O
  C=C(CO)C(=S)S.O=C=O   Ea = 41 ± 3 kJ/mol; ΔE -47 ± 3 kJ/mol
  OCC1=C([S-])[S+]=C(O)OC1   Ea = 132 ± 3 kJ/mol; ΔE +120 ± 3 kJ/mol
  O/C=C1\CC(O)(O)SC1=S   Ea = 223 ± 3 kJ/mol; ΔE -28 ± 3 kJ/mol
  C=C=C(S)SC(=O)O.C=O   Ea = 231 ± 3 kJ/mol; ΔE +164 ± 3 kJ/mol
  O/C=C1/CC(O)(O)SC1=S   Ea = 233 ± 3 kJ/mol; ΔE -54 ± 3 kJ/mol


Reactions of C=C(CC)C(C)(N)NO
  C=C(CC)/C(C)=N\O.N   Ea = 231 ± 3 kJ/mol; ΔE +14 ± 3 kJ/mol
  C=C(CC)/C(C)=N/O.N   Ea = 235 ± 3 kJ/mol; ΔE -4 ± 3 kJ/mol
  CC[C@]1(C)ON[C@]1(C)N   Ea = 260 ± 3 kJ/mol; ΔE +8 ± 3 kJ/mol
  CC[C@H]1CON[C@]1(C)N   Ea = 323 ± 3 kJ/mol; ΔE -44 ± 3 kJ/mol
  C=C(CC)C(=C)NO.N   Ea = 325 ± 3 kJ/mol; ΔE +70 ± 3 kJ/mol


Reactions of O=C(S)/C([SiH2]CO)=C1\CO1
  O=C1COC(S)=C1[SiH2]CO   Ea = 57 ± 3 kJ/mol; ΔE -145 ± 3 kJ/mol
  OC[SiH2]/C(C(O)=S)=C1/CO1   Ea = 127 ± 3 kJ/mol; ΔE +3 ± 3 kJ/mol
  O/C(S)=C1/[SiH2]COC12CO2   Ea = 149 ± 3 kJ/mol; ΔE -17 ± 3 kJ/mol
  O=C1OC[SiH2]/C1=C1/CO1.S   Ea = 179 ± 3 kJ/mol; ΔE +10 ± 3 kJ/mol
  O=C(S)[C@H]1[SiH2]CO[C@]12CO2   Ea = 205 ± 3 kJ/mol; ΔE -55 ± 3 kJ/mol
  OC1(S)OC[SiH2]/C1=C1/CO1   Ea = 207 ± 3 kJ/mol; ΔE +38 ± 3 kJ/mol


Reactions of C=C(Cl)C(C)=O.FC(CS)CCl
  C=C(Cl)[C@](C)(O)SC[C@H](F)CCl   Ea = 157 ± 4 kJ/mol; ΔE -32 ± 4 kJ/mol
  CC(=O)[C@H](Cl)CSC[C@@H](F)CCl   Ea = 185 ± 4 kJ/mol; ΔE -86 ± 4 kJ/mol
  C/C(O)=C(\Cl)C[C@H](S)[C@@H](F)CCl   Ea = 207 ± 4 kJ/mol; ΔE -54 ± 4 kJ/mol
  C/C(O)=C(\Cl)CC(F)(CS)CCl   Ea = 237 ± 4 kJ/mol; ΔE -72 ± 4 kJ/mol